[1,2] hydrogen shift, calculated (gas phase, no zero-point energy; closed-shell steps only; machine-learned potential)

barrier in kcal/mol
CBCSC | C[BH2-]/C=[S+]/C | 47.2 ± 0.3
CC(Cl)N(C)/C=C\O | CC(Cl)N(C)[C]CO | 62.1 ± 0.6
C[C@H]1O[C@@H]([SiH3])C(F)=C1[SiH3] | CC1[OH+]C([SiH3])=C(F)[C-]1[SiH3] | 71.8 ± 0.6
C=CC(=N)Cc1cccs1 | C=C/C([NH-])=C/C1C=CC=[S+]1 | 70.6 ± 2.1
Cc1cncp1Cl | CC1=CNC#P1Cl | 77.6 ± 0.5
C=C/C([BH2-]Br)=[O+]\COC | C=CC(BBr)OCOC | 7.5 ± 0.6
N=C(CF)Cc1cccs1 | [NH-]/C(=C\C1C=CC=[S+]1)CF | 73.5 ± 2.1
NNC1=CCNN[SiH2]1 | NNC1=C[CH-][NH2+]N[SiH2]1 | 81.9 ± 0.6
CSC1=C(Cl)C(Br)C1=S | C/[S+]=C1\C([S-])=C(Br)C1Cl | 87.5 ± 2.2
CC1=C(Cl)NN1 | CC1=[NH+][N-]C1Cl | 47.9 ± 0.4
C=CC(O)C(O)=S | C=CC(=[OH+])C(O)[S-] | 55.6 ± 0.5
CC(C)(CCl)C1O[SiH2]1 | CC(C)(CCl)C1[OH+][SiH-]1 | 60.4 ± 0.6